Easiest reactions found, calculated (electronic energies, gas phase; relative to separate molecules; products apart, ions in contact; closed-shell steps only; machine-learned potential)

Start: CNBC(C)(C)CCN

| product | reaction energy (kJ/mol) | barrier (kJ/mol) | kind |
|---|---|---|---|
| C=CC(C)(C)BNC.N | 60 ± 3 | 301 ± 3 | loss of ammonia |
| C=N.CNBC(C)(C)C | 90 ± 3 | 355 ± 9 |  |
| CNBC(N)CC(C)C | -1 ± 3 | 403 ± 3 |  |

---

Start: CN(C)OCF.CN(S)C(N)=S

| product | reaction energy (kJ/mol) | barrier (kJ/mol) | kind |
|---|---|---|---|
| C[NH+](C)[O-].NC(=S)N(S)CCF | 62 ± 4 | 416 ± 4 |  |

---

Start: C#CC(C)/N=C1/CCCO1

| product | reaction energy (kJ/mol) | barrier (kJ/mol) | kind |
|---|---|---|---|
| C=C1C(C)N1C1=CCCO1 | 67 ± 3 | 242 ± 3 |  |
| CC1=NC2(C=C1)CCCO2 | -126 ± 3 | 283 ± 3 |  |
| CC1=CC1/N=C1/CCCO1 | 54 ± 3 | 339 ± 3 |  |
| C#CC(C)/N=C/CCC=O | 49 ± 3 | 351 ± 3 |  |
| C#CC(C)/N=C(\O)CC=C | 41 ± 3 | 356 ± 3 |  |

---

Start: CC(C)C(C)(C)C#CS

| product | reaction energy (kJ/mol) | barrier (kJ/mol) | kind |
|---|---|---|---|
| CC(C)C(C)(C)C=C=S | -50 ± 3 | 187 ± 3 |  |
| C=CC.CC(C)=C=CS | 96 ± 3 | 256 ± 3 | loss of propene |
| CC1(C)C(=CS)C1(C)C | 8 ± 3 | 363 ± 3 |  |
| C#CS.CC(C)=C(C)C | 113 ± 3 | 411 ± 3 |  |

---

Start: C/C(O)=C(\Br)OC=S

| product | reaction energy (kJ/mol) | barrier (kJ/mol) | kind |
|---|---|---|---|
| CC(=O)[C@]1(Br)O[C@@H]1S | 13 ± 2 | 101 ± 2 |  |
| CC(O)(Br)C(=O)C=S | -48 ± 2 | 202 ± 2 |  |
| C#[S+].C/C(O)=C(/[O-])Br | 193 ± 9 | 210 ± 9 | dissociation |

---

Start: C=C(C)/C(=N\C)C(C)F

| product | reaction energy (kJ/mol) | barrier (kJ/mol) | kind |
|---|---|---|---|
| C=NC(=C(C)C)C(C)F | 3 ± 3 | 160 ± 3 | [1,5] hydrogen shift |

---

Start: CC1=C=NC=C1.C[C@H]1O[Si@H]1C

| product | reaction energy (kJ/mol) | barrier (kJ/mol) | kind |
|---|---|---|---|
| CC1=C[C@H]([Si@@]2(C)O[C@@H]2C)N=C1 | -430 ± 9 | 90 ± 9 | addition |
| CC1=C2N=C[C@H]1O[Si@@H](C)[C@H]2C | -346 ± 9 | 128 ± 9 |  |

---

Start: C=C(NC)C(CC)C(=N)Br

| product | reaction energy (kJ/mol) | barrier (kJ/mol) | kind |
|---|---|---|---|
| Br.C=C(NC)C(C#N)CC | 24 ± 3 | 153 ± 3 | loss of hydrogen bromide |
| CC/C(C(=N)Br)=C(/C)NC | 4 ± 3 | 318 ± 3 | [1,3] hydrogen shift |
| C=C(CCC)NC.N#CBr | 102 ± 3 | 425 ± 3 |  |

---

Start: CC1CC=C1CCC=N

| product | reaction energy (kJ/mol) | barrier (kJ/mol) | kind |
|---|---|---|---|
| C=C/C(=C/C)CCC=N | -35 ± 3 | 147 ± 3 | ring opening |
| C=C/C(=C\C)CCC=N | -32 ± 3 | 179 ± 3 | ring opening |
| CCCC=C=CCC=N | 27 ± 3 | 432 ± 3 |  |

---

Start: CCOC#CC(C)(C)OC

| product | reaction energy (kJ/mol) | barrier (kJ/mol) | kind |
|---|---|---|---|
| C=C.COC(C)(C)C=C=O | -52 ± 2 | 139 ± 2 | loss of ethylene |
| C=O.CCOC=C=C(C)C | 8 ± 2 | 183 ± 2 | loss of formaldehyde |
| C=C.COC(C)(C)C#CO | 81 ± 2 | 275 ± 2 | loss of ethylene |

---

Start: C#C/C(=C\C=C)CN=C=NC

| product | reaction energy (kJ/mol) | barrier (kJ/mol) | kind |
|---|---|---|---|
| C#CC(=C)C(C=C)N(C)C#N | 4 ± 3 | 142 ± 3 | [3,3] sigmatropic shift |
| CN=C=NCC1=C=CCC=C1 | 54 ± 3 | 162 ± 3 | ring closure (ring of 6) |

---

Start: CCCCC(C)(S)CO

| product | reaction energy (kJ/mol) | barrier (kJ/mol) | kind |
|---|---|---|---|
| C=C(CO)CCCC.S | 93 ± 3 | 255 ± 3 | loss of hydrogen sulfide |
| CCC/C=C(\C)CO.S | 87 ± 3 | 257 ± 3 | loss of hydrogen sulfide |
| CCC/C=C(/C)CO.S | 90 ± 3 | 286 ± 3 | loss of hydrogen sulfide |
| CCCCC(C)=S.CO | 93 ± 3 | 341 ± 3 | loss of methanol |
| CC(=S)CO.CCCC | 73 ± 3 | 372 ± 9 |  |
| C.CCCCC(=S)CO | 64 ± 3 | 373 ± 9 | loss of methane |
| C=O.CCCCC(C)S | 86 ± 3 | 390 ± 3 | loss of formaldehyde |